Computed reactions, easiest found (electronic energies, gas phase; reactants and products apart)

Reactant: O=C(CBr)C1CN1N=S
Product: C=CC(=O)CBr.N#[N+][S-]
Reaction energy: -39.2 ± 0.6 kcal/mol
Barrier: 18.8 ± 0.6 kcal/mol

Reactant: O=C(CBr)C1CN1N=S
Product: O=C(CBr)C1=[N+](N[S-])C1
Reaction energy: 31.4 ± 0.7 kcal/mol
Barrier: 55.0 ± 0.7 kcal/mol


Reactant: C=CCCC(=O)/N=C\CF
Product: C=CCC/C(O)=N/C=C/F
Reaction energy: 6.6 ± 0.7 kcal/mol
Barrier: 33.9 ± 0.7 kcal/mol


Reactant: Nc1ccc(CC(=O)/N=C\OC(F)(F)F)cc1
Product: C=C1C=CC(N)=C[C@@H]1[C@@H](N=C=O)OC(F)(F)F
Reaction energy: 19.8 ± 1.2 kcal/mol
Barrier: 40.6 ± 1.2 kcal/mol


Reactant: [N-]=[N+]=NC(=O)c1ccc(C(=O)O)cc1
Product: O=C(O)c1ccc(-c2nnno2)cc1
Reaction energy: 13.7 ± 1.0 kcal/mol
Barrier: 18.9 ± 1.0 kcal/mol

Reactant: [N-]=[N+]=NC(=O)c1ccc(C(=O)O)cc1
Product: N#N.O=C=Nc1ccc(C(=O)O)cc1
Reaction energy: -52.5 ± 1.0 kcal/mol
Barrier: 31.6 ± 1.0 kcal/mol

Reactant: [N-]=[N+]=NC(=O)c1ccc(C(=O)O)cc1
Product: [N-]=[N+]=NC1C=C(C(=O)O)C=CC1=C=O
Reaction energy: 49.8 ± 1.0 kcal/mol
Barrier: 59.1 ± 1.0 kcal/mol


Reactant: C[SiH2]C(CO)N=O
Product: C=CN=O.C[SiH2]O
Reaction energy: -11.8 ± 0.5 kcal/mol
Barrier: 26.4 ± 0.5 kcal/mol

Reactant: C[SiH2]C(CO)N=O
Product: C=C(N=O)[SiH2]C.O
Reaction energy: 13.3 ± 0.5 kcal/mol
Barrier: 52.4 ± 0.5 kcal/mol

Reactant: C[SiH2]C(CO)N=O
Product: C[SiH2]/C(CO)=N\O
Reaction energy: -15.8 ± 0.5 kcal/mol
Barrier: 53.6 ± 0.5 kcal/mol


Reactant: CC(=O)c1ccccc1.[SiH4]
Product: C/C(O[SiH3])=C1\C=CC=CC1
Reaction energy: -8.0 ± 0.7 kcal/mol
Barrier: 39.5 ± 0.8 kcal/mol

Reactant: CC(=O)c1ccccc1.[SiH4]
Product: C/C(O)=C1\C=CC=CC1[SiH3]
Reaction energy: 11.1 ± 0.7 kcal/mol
Barrier: 46.8 ± 0.7 kcal/mol

Reactant: CC(=O)c1ccccc1.[SiH4]
Product: CC(=O)C1=CC([SiH3])C=CC1
Reaction energy: 2.7 ± 0.7 kcal/mol
Barrier: 47.0 ± 0.7 kcal/mol

Reactant: CC(=O)c1ccccc1.[SiH4]
Product: CC(=O)C1=CCC=CC1[SiH3]
Reaction energy: 2.9 ± 0.7 kcal/mol
Barrier: 48.7 ± 0.7 kcal/mol

Reactant: CC(=O)c1ccccc1.[SiH4]
Product: C/C(O[SiH3])=C1/C=CC=CC1
Reaction energy: -7.3 ± 0.7 kcal/mol
Barrier: 68.3 ± 0.7 kcal/mol

Reactant: CC(=O)c1ccccc1.[SiH4]
Product: CC(=O)C1([SiH3])C=CC=CC1
Reaction energy: 7.7 ± 0.7 kcal/mol
Barrier: 70.5 ± 0.9 kcal/mol


Reactant: N#CC1(N=O)COCOC1
Product: N#CC1=COCOC1.N=O
Reaction energy: 16.6 ± 0.7 kcal/mol
Barrier: 42.8 ± 0.7 kcal/mol

Reactant: N#CC1(N=O)COCOC1
Product: [CH]OCC(C#N)(CO)N=O
Reaction energy: 60.8 ± 0.7 kcal/mol
Barrier: 75.8 ± 0.7 kcal/mol

Reactant: N#CC1(N=O)COCOC1
Product: C=O.N#CC1(N=O)COC1
Reaction energy: 38.4 ± 0.7 kcal/mol
Barrier: 87.7 ± 0.7 kcal/mol

Reactant: N#CC1(N=O)COCOC1
Product: O=N[C@]12[C]N[C@H](OC1)OC2
Reaction energy: 34.0 ± 0.7 kcal/mol
Barrier: 96.8 ± 0.7 kcal/mol

Reactant: N#CC1(N=O)COCOC1
Product: N#CCC1(N=O)COCO1
Reaction energy: -6.1 ± 0.7 kcal/mol
Barrier: 98.0 ± 0.7 kcal/mol


Reactant: C[C@@]1(C=S)SCN[C@@]1(Br)C#N
Product: Br.CC1(C=S)SCN=C1C#N
Reaction energy: 7.3 ± 0.8 kcal/mol
Barrier: 21.6 ± 0.8 kcal/mol

Reactant: C[C@@]1(C=S)SCN[C@@]1(Br)C#N
Product: C/C1=C\SN=C=C(Br)NCS1
Reaction energy: 38.2 ± 0.8 kcal/mol
Barrier: 46.1 ± 0.9 kcal/mol

Reactant: C[C@@]1(C=S)SCN[C@@]1(Br)C#N
Product: C=C(C=S)C(Br)(C#N)NCS
Reaction energy: 18.6 ± 0.8 kcal/mol
Barrier: 59.2 ± 2.2 kcal/mol

Reactant: C[C@@]1(C=S)SCN[C@@]1(Br)C#N
Product: CC(=C=S)SCNC(Br)=C=N
Reaction energy: 42.7 ± 0.8 kcal/mol
Barrier: 78.6 ± 0.8 kcal/mol